Lowest calculated barriers found (gas phase, electronic energies; reactants and products apart; closed-shell steps only)

From C=C1SC(Br)C=C1N

| product | barrier (kcal/mol) | reaction energy (kcal/mol) | kind |
|---|---|---|---|
| C=C1SC=CC1(N)Br | 23 ± 1 | +6 ± 1 | [1,3] shift of a group |
| NC(/C=C/Br)=C1\CS1 | 54 ± 2 | +30 ± 1 | [1,5] shift of a group |
| Cc1sc(Br)cc1N | 77 ± 1 | -9 ± 1 | [1,5] hydrogen shift |


From CC/C=C(\C#CN)SC

| product | barrier (kcal/mol) | reaction energy (kcal/mol) | kind |
|---|---|---|---|
| C/C=C/C(=C=CN)SC | 41 ± 1 | -5 ± 1 | [1,5] hydrogen shift |
| C=S.CCC=C=C=CN | 48 ± 1 | +33 ± 1 |  |
| CCCC(=C=C=N)SC | 65 ± 1 | -3 ± 1 | [1,5] hydrogen shift |
| CC/C=C(\C=C=N)SC | 72 ± 1 | -12 ± 1 |  |


From C=NC(=O)N=N.CNN1C=CC1

| product | barrier (kcal/mol) | reaction energy (kcal/mol) | kind |
|---|---|---|---|
| C=N[C@](O)(N=N)[C@@H]1C=CN1NC | 60 ± 1 | -16 ± 1 | addition |


From C/C=N/C(=C=C=C=S)C(C)N

| product | barrier (kcal/mol) | reaction energy (kcal/mol) | kind |
|---|---|---|---|
| C[C@H]1N=C([C@H](C)N)C#CC1=S | 33 ± 1 | +11 ± 1 | ring closure (ring of 6) |
| C[C@H](N)C1=C=C(C#[S+])[C@H](C)[N-]1 | 37 ± 2 | +17 ± 1 | ring closure (ring of 5) |
| C[C@H]1[N-]C([C@H](C)N)=C=C1C#[S+] | 39 ± 2 | +20 ± 2 | ring closure (ring of 5) |
| C=C/N=C(\C=C=C=S)C(C)N | 62 ± 2 | -2 ± 1 | [1,5] hydrogen shift |


From C[BH2-][S+]=C=NCc1ccc(OC)cc1

| product | barrier (kcal/mol) | reaction energy (kcal/mol) | kind |
|---|---|---|---|
| BC[C@@]1(OC)C=C[C@H](CN=C=S)C=C1 | 81 ± 1 | +24 ± 1 |  |


From CCC(C)(N)CCOC

| product | barrier (kcal/mol) | reaction energy (kcal/mol) | kind |
|---|---|---|---|
| CC/C(C)=C\COC.N | 76 ± 1 | +17 ± 1 | loss of ammonia |
| C/C=C(\C)CCOC.N | 80 ± 1 | +15 ± 1 | loss of ammonia |
| C.CCC(=N)CCOC | 85 ± 2 | +14 ± 1 | loss of methane |
| CCC(C)=N.CCOC | 100 ± 1 | +14 ± 1 |  |
| CC.COCCC(C)=N | 102 ± 1 | +15 ± 1 | loss of ethane |
| C=C(N)CCOC.CC | 106 ± 1 | +20 ± 1 | loss of ethane |


From C=C1C=C(N)C1(N)C(N)=O

| product | barrier (kcal/mol) | reaction energy (kcal/mol) | kind |
|---|---|---|---|
| C=C=C/C(N)=C(/N)C(N)=O | 30 ± 1 | +4 ± 1 | ring opening |
| CC1=CC(=N)C1(N)C(=N)O | 42 ± 1 | +11 ± 1 |  |
| C=C1C[C@]2(N)NC(=O)[C@]12N | 43 ± 1 | +10 ± 1 |  |
| C=C1C=C(N)C1(N)C(=N)O | 50 ± 1 | +14 ± 1 | [1,3] hydrogen shift |
| C=C1C=C(N)C1N.N=C=O | 99 ± 1 | +20 ± 1 | loss of isocyanic acid |


From CC(C)C1(C)NO1

| product | barrier (kcal/mol) | reaction energy (kcal/mol) | kind |
|---|---|---|---|
| CC(=O)NC(C)C | 40 ± 2 | -62 ± 1 |  |
| C=C(NO)C(C)C | 63 ± 1 | -1 ± 1 |  |
| CC(C)=C(C)NO | 66 ± 1 | -1 ± 1 |  |